Loss of acetylene, calculated (electronic energies, gas phase; products apart; closed-shell steps only; ±0.6 kcal/mol)

(reaction energy; kcal/mol)
C#CC(=N)COC(O)Cl → C#C.N=C1COC(Cl)O1: +6.1
C=COC1=CC(C)(CN)OC1 → C#C.CC1(CN)CC(=O)CO1: +18.0
C=CC/C=C(\S)CC → C#C.C=CC(S)CC: +40.9
C=CO/C=C\N(OC)SN → C#C.CON(CC=O)SN: +23.2
C#C[C@](O)(F)[C@@H](C)ON → C#C.CC(ON)C(=O)F: +4.6
C=CP(C#CC)OC → C#C.CC=C=POC: +42.8
C#CC(SCC)C(C)C → C#C.CCSC=C(C)C: +23.2
C=CB(N)CC → C#C.CCBN: +47.9
C=CSC(Br)(Br)C(C)=O → C#C.CC(=O)C(S)(Br)Br: +37.7
C=CN(C)C(Cl)=C=C=O → C#C.C/N=C(/Cl)C=C=O: +28.8